Calculated reaction energies (gas phase, no zero-point energy; reactants and products apart)

product, reaction energy (kcal/mol)

**C=Cc1ccccn1.[SiH4]**
C=CC1=NCC=CC1[SiH3]	1.5 ± 0.6  (addition)
C=C[C@H]1C=C[C@H]([SiH3])C=N1	7.7 ± 0.6  (addition)
C=CC1=NC([SiH3])C=CC1	1.8 ± 0.6  (addition)
C=CC1([SiH3])C=CCC=N1	7.8 ± 0.6  (addition)
[SiH3]CCc1ccccn1	-28.6 ± 0.6  (addition)
[SiH3]C/C=C1/CC=CC=N1	-0.8 ± 0.6  (addition)

---

**[SiH4].c1ccc(-c2ccncc2)nc1**
[SiH3]C1C=CCN=C1c1ccncc1	2.0 ± 0.9  (addition)
[SiH3]C1(c2ccncc2)C=CCC=N1	6.5 ± 0.9  (addition)
[SiH3]N1C=CCC=C1c1ccncc1	-7.9 ± 0.9  (addition)
[SiH3]C1(c2ccccn2)C=CNC=C1	3.0 ± 0.9  (addition)

---

**C=CC=C.FCc1ccccn1**
C=C[C@H]1C[C@H]2C=C[C@@H]1N=C2CF	-2.7 ± 0.9  ([4+2] cycloaddition)
C=C[C@H]1C[C@H]2C=C[C@]1(CF)N=C2	-1.6 ± 0.9  ([4+2] cycloaddition)
FCC1=C[C@H]2CC=CC[C@H]2C=N1	-10.5 ± 0.9  ([4+2] cycloaddition)
FC[C@]12CC=CC[C@H]1C=CC=N2	-10.4 ± 0.8  ([4+2] cycloaddition)
C=C[C@H]1C[C@H]2C=CN1C(CF)=C2	17.4 ± 0.8  ([4+2] cycloaddition)
C=C/C=C/C1(CF)C=CCC=N1	8.5 ± 0.8  (addition)
C=C/C=C/C1C=CCN=C1CF	8.3 ± 0.8  (addition)
C=CC(=C)C1C=CCC(CF)=N1	8.7 ± 0.8  (addition)

---

**C=CC(=S)ON.C[C@H]1[C@H]2C[C@@]12P**
C/C=C(/ON)SP[C@@]12C[C@@H]1[C@@H]2C	-26.6 ± 0.8  (addition)
C[C@H]1[C@]2(C/C=C(\S)ON)C[C@@]12P	-13.3 ± 0.8  (addition)

---

**C[C@H]1O[C@@H](Cl)C=C1O**
C[C@H]1OC=C[C@@]1(O)Cl	1.2 ± 0.6  ([1,3] shift of a group)
C/C=C(/O)C(Cl)C=O	8.2 ± 0.6
C[C@H]1O[C@@H](Cl)CC1=O	-9.2 ± 0.6  ([1,3] hydrogen shift)
C=C/C(O)=C\C(O)Cl	11.4 ± 0.6
CCOC(Cl)C=C=O	14.9 ± 0.6

---

**CC/C=C\F.O/C(F)=C/F**
CCC[C@H](F)[C@@H](F)C(=O)F	-53.0 ± 0.7  (addition)
CC[C@H](CF)[C@@H](F)C(=O)F	-51.6 ± 0.7  (addition)
CCCC(F)O/C(F)=C/F	-24.2 ± 0.7  (addition)
CCC(CF)O/C(F)=C/F	-17.2 ± 0.7  (addition)

---

**C=CO.CS(=O)(=O)c1ccccn1**
CS(=O)(O)(CC=O)c1ccccn1	41.9 ± 0.9  (addition)
CS1(=O)=C2N=CC=CC2CC(O)O1	38.4 ± 0.9  ([4+2] cycloaddition)
CS(=O)(=O)C1=NC(/C=C\O)C=CC1	4.0 ± 0.9  (addition)
CS1(=O)=C2N=CC=CC2C(O)CO1	42.2 ± 1.0  ([4+2] cycloaddition)
C=S(=O)(OCCO)c1ccccn1	35.0 ± 0.9  (addition)
C=C(O)C1C=CC=NC1=S(C)(=O)O	40.2 ± 0.9  (addition)

---

**C#C[C@H]1CCN[C@@H](O)N1**
C#CC1CCN=CN1.O	6.0 ± 0.6  (loss of water)
C#CC(CCN)NC=O	-5.0 ± 0.6
C=C1O[C@@H]2NCC[C@H]1N2	-25.0 ± 0.6
C#CC(N)CC/N=C\O	7.4 ± 0.6
C#C.OC1N=CCCN1	21.7 ± 0.6  (loss of acetylene)
C1=C[C@H]2CCN[C@H](N2)O1	-26.9 ± 0.7

---

**C=C(CN)CBr.CSCC(C)=N**
CSCC(C)(N)C/C(=C/N)CBr	-23.6 ± 0.8  (addition)
CSC/C(C)=N\C(C)(CN)CBr	-13.5 ± 0.8  (addition)
CSC/C(C)=N/CC(CN)CBr	-16.4 ± 0.8  (addition)

---

**C#[N+][O-].COc1ccc(-c2ccccn2)cc1**
COc1ccc(C2=N[C@H]3C=NO[C@H]3C=C2)cc1	-14.0 ± 1.2  (cycloaddition)
COc1ccc([C@]23C=NO[C@H]2C=CC=N3)cc1	-9.6 ± 1.2  ([3+2] cycloaddition)

---

**C=CO.CC(=O)c1ccccn1**
CC(=O)C1=N[C@H]2C=C[C@@H]1[C@@H](O)C2	-4.9 ± 0.8  ([4+2] cycloaddition)
CC(=O)[C@]12C=C[C@H](C=N1)[C@@H](O)C2	-1.8 ± 0.9  ([4+2] cycloaddition)
CC(=O)C1=CCC(CC=O)C=N1	1.1 ± 0.8  (addition)
C=C(OCCO)c1ccccn1	0.6 ± 0.8  (addition)
CC(=O)C1=C[C@H]2C=CN1C[C@H]2O	16.7 ± 0.8  ([4+2] cycloaddition)
C=C(O)C1C=CCC(C(C)=O)=N1	5.3 ± 0.8  (addition)
C=COC1(C(C)=O)CC=CC=N1	19.0 ± 0.9  (addition)
C=COC1C=C(C(C)=O)N=CC1	19.6 ± 0.8  (addition)

---

**C#CC(O)O.C[C@H]1N[C@]1(O)F**
C=C(O[C@]1(F)N[C@@H]1C)C(O)O	-33.8 ± 0.8  (addition)